Calculated reactions (gas phase, electronic energies; ±0.4 kcal/mol)

CC(=O)O/C([O-])=C/C1CO1

| product | barrier (kcal/mol) |
|---|---|
| [CH2-]O/C=C/C(=O)OC(C)=O | 37.5 |